Partners for CC(=O)OC(C)=C=O: lowest calculated barriers found (gas phase, no zero-point energy; relative to separate molecules)

formic acid: CC(=O)OC(C)C(=O)OC=O, barrier 43 ± 2 kJ/mol, ΔE -149 ± 2 kJ/mol
hydroxyborane: CC(=O)O/C(C)=C/OBO, barrier 54 ± 3 kJ/mol, ΔE -272 ± 3 kJ/mol
boron trifluoride: CC(=O)C(C)(OB(F)F)C(=O)F, barrier 97 ± 4 kJ/mol, ΔE -96 ± 4 kJ/mol
methyl vinyl ether: CO[C@@H]1C[C@@](C)(OC(C)=O)C1=O, barrier 144 ± 9 kJ/mol, ΔE -135 ± 2 kJ/mol
hydrogen cyanide: C=NC(=O)C(=C)OC(C)=O, barrier 173 ± 3 kJ/mol, ΔE -94 ± 3 kJ/mol